Loss of hydrogen chloride, calculated barrier and reaction energy (gas phase, no zero-point energy; products apart; closed-shell steps only)

barrier, reaction energy in kcal/mol
C[C@]1(F)[C@H](Br)CC[C@@H]1Cl | C[C@@]1(F)C=CC[C@H]1Br.Cl | 60.9 ± 0.6 | 16.8 ± 0.6
CCC#CC1(Cl)CCC1 | CC=C=C=C1CCC1.Cl | 52.3 ± 0.6 | 26.2 ± 0.7
CC(Cl)P(C)S | CC=P(C)=S.Cl | 35.5 ± 0.4 | 18.0 ± 0.4
C[C@@H]1CCON[C@](C)(Cl)S1 | C=C1NOCCC(C)S1.Cl | 63.8 ± 0.7 | 17.2 ± 0.7
C/C=C(\CC)C(F)(Cl)CC | C/C=C(F)/C(=C/C)CC.Cl | 45.3 ± 0.7 | 15.9 ± 0.7
CC(Cl)CBr | C/C=C/Br.Cl | 61.9 ± 0.3 | 21.2 ± 0.3
CC(Cl)CBr | C/C=C\Br.Cl | 61.1 ± 0.3 | 20.6 ± 0.3
C=C(OCC(N)(O)Cl)PCCl | C=PC(=C)OCC(N)(O)Cl.Cl | 58.3 ± 0.8 | 16.7 ± 0.8
C=C(CF)C(O)(Cl)CO | C=C(CF)C(=O)CO.Cl | 33.3 ± 0.6 | 8.3 ± 0.6
C[SiH2]C1=CC/C1=C(\C)Cl | C=C=C1CC=C1[SiH2]C.Cl | 66.7 ± 0.7 | 34.2 ± 0.6